Calculated reaction energies (gas phase, electronic energies; products apart, ions in contact)

From C[C@@]12BO[C@@H]1CO2
* CC1=[O+]CC2O[BH-]12, reaction energy 7.5 ± 0.5 kcal/mol  ([1,2] shift of a group)
* C[C@]12BOC[C@H]1O2, reaction energy -20.1 ± 0.5 kcal/mol
* B=O.CC1=CCO1, reaction energy -3.2 ± 0.5 kcal/mol  (retro-[2+2] cycloaddition)
* C=C1BOC1CO, reaction energy -12.6 ± 0.5 kcal/mol


From C[C@@]1(CCl)C2=C[C@H]21
* ClC[C@@]12C=C[C@@H]1C2, reaction energy -28.6 ± 0.5 kcal/mol


From CC/C(O)=C/CP
* C=CC(=O)CC.P, reaction energy 14.2 ± 0.5 kcal/mol
* CCC(=O)CCP, reaction energy -10.7 ± 0.5 kcal/mol  ([1,3] hydrogen shift)
* CCC(=O)/C=C\P.[H][H], reaction energy 23.4 ± 0.5 kcal/mol  (loss of hydrogen)
* CC=C=CCP.O, reaction energy 28.8 ± 0.5 kcal/mol  (loss of water)
* CC.O=C=CCP, reaction energy 19.2 ± 0.5 kcal/mol  (loss of ethane)


From CC1(Br)CCN(N)C1
* Br.CC1=CN(N)CC1, reaction energy 16.6 ± 0.6 kcal/mol  (loss of hydrogen bromide)
* CC1=CC[NH+](N)C1.[Br-], reaction energy 0.7 ± 0.6 kcal/mol  (loss of bromide)
* CC1(Br)C=NCC1.N, reaction energy -14.7 ± 0.6 kcal/mol  (loss of ammonia)
* CC1(Br)CC=NC1.N, reaction energy -14.0 ± 0.6 kcal/mol  (loss of ammonia)
* NN1CCC(CBr)C1, reaction energy 2.1 ± 0.6 kcal/mol


From C=C(O)C(C)/C=C\OC
* C/C=C/COC.C=C=O, reaction energy 20.6 ± 0.4 kcal/mol  (loss of ketene)
* CO/C=C\C(C)C(C)=O, reaction energy -11.2 ± 0.4 kcal/mol  ([1,3] hydrogen shift)
* C=C=C(C)/C=C\OC.O, reaction energy 27.3 ± 0.4 kcal/mol  (loss of water)
* C#CO.C/C=C/COC, reaction energy 54.2 ± 0.4 kcal/mol
* C[OH+][CH-][C@@H]1CC(=O)[C@H]1C, reaction energy 77.7 ± 0.4 kcal/mol


From CC[C@@H](C)[C@@](Cl)(CC)C(=S)Cl
* C/C=C(\C(=S)Cl)C(C)CC.Cl, reaction energy 14.2 ± 0.8 kcal/mol  (loss of hydrogen chloride)
* CC/C(C)=C(/CC)C(=S)Cl.Cl, reaction energy 13.4 ± 0.8 kcal/mol  (loss of hydrogen chloride)
* C/C=C(\Cl)C(C)CC.S=CCl, reaction energy 21.7 ± 0.8 kcal/mol